Loss of water, calculated (gas phase, electronic energies; products apart; closed-shell steps only)

(barrier, reaction energy; eV)
CCC(O)(O)C(Cl)CS>>CCC(=O)C(Cl)CS.O  1.93 ± 0.03  +0.42 ± 0.03
NC1(O)NCCCP1>>NC1=PCCCN1.O  1.95 ± 0.02  +0.29 ± 0.02
O[C@@H]1C[C@@](F)(Br)[C@@H]1O>>O.O[C@@H]1C=C[C@@]1(F)Br  2.83 ± 0.02  +0.81 ± 0.02
CC/C=C1\C[C@@H]1[C@@H](C)O>>C=CC1C/C1=C\CC.O  3.08 ± 0.02  +0.60 ± 0.02
C=C(BC)C(F)C(C)(O)O>>C=C(O)C(F)C(=C)BC.O  3.09 ± 0.03  +0.83 ± 0.03
CCCC(C)CC(O)O>>CCCC(C)/C=C/O.O  3.11 ± 0.02  +0.82 ± 0.02
C=CC(C)(O)B(C)C>>C=C=C(C)B(C)C.O  3.17 ± 0.02  +0.73 ± 0.02
CC/C=C(\O)C(C)C>>CCC#CC(C)C.O  4.63 ± 0.02  +1.16 ± 0.01